[2+2] cycloaddition, calculated (electronic energies, gas phase; relative to separate molecules; closed-shell steps only; machine-learned potential)

barrier, reaction energy in kcal/mol
CC(Br)C1=CS1.FC1=C(Br)ON1>>CC(Br)C12[CH-][S+]1C1(Br)ONC12F  11.7 ± 0.8  -21.3 ± 0.8
BO.CC(Br)C(=O)O>>C[C@@H](Br)[C@]1(O)O[BH2-][OH+]1  21.3 ± 0.6  14.7 ± 0.6
C=C=C1CC1O.C=CC1CC1=S>>C=C[C@@H]1C[C@@]12SC/C2=C1\C[C@H]1O  24.9 ± 0.9  -46.1 ± 0.9
C=P.CS(=O)(=O)CCBr>>CS1(=O)(CCBr)CPO1  37.5 ± 0.6  27.1 ± 0.7
C=P.CC(Br)C(=O)O>>C[C@@H](Br)[C@@]1(O)CPO1  37.6 ± 0.6  -14.5 ± 0.6
C=P.CC(Br)B(O)O>>CC(Br)[B-]1(O)[OH+]CP1  40.9 ± 0.6  25.8 ± 0.6
C=CC=C.CC(Br)C=O>>C=C[C@@H]1C[C@@H]([C@H](C)Br)O1  50.1 ± 2.2  -6.3 ± 0.6
C=CC(C)Br.C=COC>>CO[C@H]1C[C@H]([C@@H](C)Br)C1  71.0 ± 0.6  -20.6 ± 0.6